Ring opening, calculated (gas phase, no zero-point energy)

barrier, reaction energy in eV
- CN(O)C1=C[C]SC1O → CN(O)/C(C=C=S)=C/O: 1.12 ± 0.03, -0.68 ± 0.03
- C[C@H]1[SiH2]N1C(=S)[C@H](C)N → C[CH-][N+](=[SiH2])C(=S)C(C)N: 2.02 ± 0.09, 1.43 ± 0.09
- CC1=C(F)C2C(F)=CN12 → Cc1ncc(F)cc1F: 1.20 ± 0.03, -3.52 ± 0.03
- C=CCC1=C(O)C1 → C=CCC(=C)[C]O: 1.33 ± 0.01, 0.50 ± 0.01
- O=C(O)C(=O)CC1=CNS1 → N=CC(=S)CC(=O)C(=O)O: 1.11 ± 0.09, -0.72 ± 0.03
- C=NC1NN1C → C=N[CH-][N+](C)=N: 1.65 ± 0.02, 0.00 ± 0.02